Calculated reactions, lowest barriers found (gas phase, no zero-point energy; reactants and products apart; closed-shell steps only)

Reactant: C=C(C)C(F)[SiH3]
Product: C=C(C)C[SiH2]F
Barrier: 1.77 ± 0.02 eV
Reaction energy: -2.50 ± 0.02 eV

Reactant: C=C(C)C(F)[SiH3]
Product: C/C(=C/F)C[SiH3]
Barrier: 2.10 ± 0.02 eV
Reaction energy: -0.27 ± 0.02 eV

Reactant: C=C(C)C(F)[SiH3]
Product: CC(C)=C(F)[SiH3]
Barrier: 2.96 ± 0.02 eV
Reaction energy: -0.23 ± 0.02 eV

Reactant: C=C(C)C(F)[SiH3]
Product: C=C(C)C=[SiH2].F
Barrier: 3.10 ± 0.02 eV
Reaction energy: 0.93 ± 0.02 eV

---

Reactant: NC1CC(Cl)(Cl)O1
Product: Cl.N=CCC(=O)Cl
Barrier: 0.65 ± 0.02 eV
Reaction energy: -0.23 ± 0.02 eV

Reactant: NC1CC(Cl)(Cl)O1
Product: NC(Cl)CC(=O)Cl
Barrier: 0.81 ± 0.02 eV
Reaction energy: -1.05 ± 0.02 eV

Reactant: NC1CC(Cl)(Cl)O1
Product: C=C(Cl)Cl.NC=O
Barrier: 2.49 ± 0.02 eV
Reaction energy: 0.07 ± 0.02 eV

---

Reactant: C/C=C1/C[C@H]2OC(=N)[C@@H]12
Product: C/C=C1\C=CC1.N=C=O
Barrier: 2.30 ± 0.03 eV
Reaction energy: -0.10 ± 0.03 eV

Reactant: C/C=C1/C[C@H]2OC(=N)[C@@H]12
Product: C=CC1=CC(OC=N)C1
Barrier: 3.31 ± 0.03 eV
Reaction energy: 0.06 ± 0.03 eV

---

Reactant: C=NC1(S)CC1.Cl[C@]12CS[C@H]1C2
Product: SC1(N2C[C@H]3C[C@@]3(Cl)CS2)CC1
Barrier: 2.81 ± 0.09 eV
Reaction energy: -1.34 ± 0.04 eV